Computed reactions and their energies (gas phase, electronic energies; reactants and products apart; closed-shell steps only; from a machine-learned potential)

C[C@]1(CN)N=C[C@@H]1Br

| product | reaction energy (kcal/mol) |
|---|---|
| C/C(CN)=N\C=C\Br | -3.7 ± 0.6 |
| C=N.CC1=NCC1Br | 22.9 ± 0.6 |
| C[C@]12CN[C@H](N1)[C@@H]2Br | 2.6 ± 0.6 |
| [C-]#[N+]C(C)(CN)CBr | -3.9 ± 0.6 |

* * *

C=C(S)CCC.O=C=CC1NN1

| product | reaction energy (kcal/mol) |
|---|---|
| CCCC(=S)C/C(O)=C\C1NN1 | -19.6 ± 0.8 |
| C=C(CCC)SC(=O)CC1NN1 | -34.4 ± 0.8 |
| CCCC(=S)CC(C=O)C1NN1 | -27.8 ± 0.8 |

* * *

CC(C)C(=O)CN(C)C#CBr

| product | reaction energy (kcal/mol) |
|---|---|
| CN1[C]C(Br)C(C)(C)C(=O)C1 | -18.7 ± 0.8 |
| C=C(OC(Br)=C=NC)C(C)C | 0.0 ± 0.8 |
| C=C(O)C(C)C.C=NC#CBr | 25.1 ± 0.8 |
| CC(C)/C(O)=C\N(C)C#CBr | 10.7 ± 0.8 |

* * *

C=C/N=C/Cl.N=C=C1NN1

| product | reaction energy (kcal/mol) |
|---|---|
| N#CC1(CC/N=C/Cl)NN1 | -66.4 ± 0.7 |
| [NH-]C(CC=[N+]=CCl)=C1NN1 | 1.8 ± 2.1 |
| C=CN1C(=N)C2(NN2)C1Cl | -54.6 ± 0.8 |

* * *

CC[C@H](S)[C@H](C)C(O)(O)OC

| product | reaction energy (kcal/mol) |
|---|---|
| CC[C@H](S)[C@H](C)C(=O)O.CO | 0.8 ± 0.8 |
| CC[C@H](S)[C@H](C)C(=O)OC.O | -3.7 ± 0.8 |
| C/C=C\C(C)C(O)(O)OC.S | 19.3 ± 0.8 |
| CCC(O)(O)OC.CCC=S | 21.9 ± 0.8 |
| CC.COC(O)(O)C(C)C=S | 21.4 ± 0.8 |

* * *

O[C@H]1C=CP[C@H]1Cl

| product | reaction energy (kcal/mol) |
|---|---|
| Cl.OC1C=CP=C1 | 14.2 ± 0.5 |
| Cl.O=C1C=CPC1 | -2.3 ± 0.5 |
| ClC1C=CC=P1.O | 6.8 ± 0.5 |
| OC1C=CP(Cl)C1 | -21.6 ± 0.5 |
| Cl[C@@H]1PC[C@@H]2O[C@@H]21 | 12.2 ± 0.5 |
| O[C@@H]1C=C[C@H](Cl)P1 | 2.0 ± 0.5 |
| O[C@H]1CC=P[C@H]1Cl | -3.7 ± 0.5 |

* * *

C[C@H](Cl)[C@H](F)[C@](N)(O)S

| product | reaction energy (kcal/mol) |
|---|---|
| C[C@H](Cl)[C@H](F)C(N)=O.S | -7.9 ± 0.6 |
| C[C@H](Cl)[C@H](F)[C@]([NH3+])(O)[S-] | 14.0 ± 0.6 |
| C[C@H](Cl)[C@H](F)C(N)=S.O | -4.9 ± 0.6 |
| C[C@H](Cl)[C@H](F)C(=N)O.S | 9.1 ± 0.6 |
| C[C@H](Cl)[C@H](F)C(=N)S.O | 10.4 ± 0.6 |

* * *

C#CCC(C)(F)ON

| product | reaction energy (kcal/mol) |
|---|---|
| C#CCC(=C)ON.F | 23.6 ± 0.6 |
| C=C(F)ON.C=C=C | 33.1 ± 0.6 |

* * *

CO/C(OCO)=C(/C)O

| product | reaction energy (kcal/mol) |
|---|---|
| C=O.COC(=O)C(C)O | -11.0 ± 0.4 |
| CC(C)(O)C(=O)OCO | -41.1 ± 0.4 |
| C=O.CO/C(O)=C(/C)O | 18.3 ± 0.4 |

* * *

C/C=C1/CC=C=NN1

| product | reaction energy (kcal/mol) |
|---|---|
| C[C@H]1C(=N)C[C@H]1C#N | -61.0 ± 0.6 |

* * *

O=C1OOCN2CC12

| product | reaction energy (kcal/mol) |
|---|---|
| O=CN1CC1C(=O)O | -69.1 ± 0.6 |
| O=C1O[C@H](O)N2C[C@@H]12 | -67.0 ± 0.6 |
| C=O.O=C(O)C1=NC1 | -21.4 ± 0.6 |

* * *

C1=CPOC1.C=C1NC(C)N1

| product | reaction energy (kcal/mol) |
|---|---|
| C[C@H]1N=C(C[C@H]2COPC2)N1 | -34.3 ± 0.8 |
| C[C@@H]1N[C@](C)([C@H]2C=POC2)N1 | -29.0 ± 0.8 |
| C[C@H]1N=C(C[C@@H]2CCOP2)N1 | -33.0 ± 0.8 |